Computed reactant, transition state and product (gas phase, no zero-point energy; ±0.6 kcal/mol)

O=C(O)CO.[N-]=[N+]=[N-] → OCC1(O)N=N[N-]O1 ([3+2] cycloaddition)

Reactant (Å):
C 0.494 -0.790 0.698
C 0.056 0.377 1.558
O 0.740 0.866 2.428
O -1.159 0.857 1.256
O -0.532 -1.465 0.054
H 1.048 -1.455 1.362
H 1.205 -0.371 -0.023
H -1.276 1.621 1.832
H -0.481 -1.177 -0.895
N 0.028 -0.584 -2.420
N 0.038 0.538 -2.822
N 0.058 1.634 -3.237

Transition state (Å), 36 kcal/mol above it:
C 0.589 -0.983 0.647
C -0.062 0.326 0.210
O 0.703 1.391 0.380
O -1.321 0.414 0.905
O -0.056 -2.122 0.102
H 0.550 -1.065 1.733
H 1.633 -0.931 0.324
H -1.645 1.289 0.678
H -0.356 -1.820 -0.766
N -0.384 0.143 -1.290
N 0.003 1.237 -1.816
N 0.564 2.171 -1.315

Product (Å), at 32 kcal/mol:
C 0.592 -0.955 0.655
C -0.082 0.330 0.183
O 0.784 1.412 0.281
O -1.255 0.519 0.988
O -0.014 -2.083 0.047
H 0.501 -1.061 1.736
H 1.649 -0.891 0.383
H -1.905 0.835 0.356
H -0.307 -1.741 -0.811
N -0.457 0.240 -1.214
N 0.015 1.345 -1.772
N 0.699 2.100 -1.043

Bond lengths, start to saddle to product (Å; atoms in order): C2–N10 4.09, 1.55, 1.45; O3–N12 5.76, 1.87, 1.50


CC(=O)CC(=O)O.[Br-] → C=C(C)O.O=C=O.[Br-] (loss of carbon dioxide)

Reactant (Å):
C -0.591 0.361 -0.894
C -0.698 -1.152 -0.791
O -1.770 -1.698 -0.664
O 0.430 -1.844 -0.821
C -0.713 1.030 0.460
C 0.195 0.544 1.554
O -1.498 1.941 0.630
H 0.374 0.641 -1.322
H -1.417 0.714 -1.503
H 1.231 -1.252 -0.904
H 1.233 0.582 1.214
H -0.020 -0.502 1.782
H 0.042 1.157 2.438
Br 2.984 -0.002 -0.976

Transition state (Å), 36 kcal/mol above it:
C -0.588 -0.296 -0.895
C 0.556 -1.387 -0.702
O 0.204 -2.407 -0.079
O 1.657 -1.046 -1.165
C -0.474 0.600 0.283
C -1.098 0.101 1.561
O 0.159 1.647 0.257
H -0.406 0.260 -1.809
H -1.547 -0.810 -0.906
H 1.951 1.623 -0.772
H -0.781 -0.932 1.713
H -2.184 0.096 1.459
H -0.806 0.735 2.394
Br 3.140 2.336 -1.136

Product (Å), at 11 kcal/mol:
C -0.521 -0.211 -1.197
C 2.115 -1.225 0.418
O 1.510 -1.583 1.347
O 2.762 -0.903 -0.485
C -0.656 0.359 0.009
C -1.460 -0.227 1.126
O -0.072 1.509 0.395
H 0.069 0.263 -1.969
H -1.029 -1.142 -1.400
H 0.426 1.925 -0.358
H -1.943 -1.155 0.828
H -2.218 0.492 1.443
H -0.811 -0.425 1.979
Br 1.611 2.840 -1.934

Bond lengths, start to saddle to product (Å; atoms in order): C1–C2 1.52, 1.59, 3.25; O4–H10 1.00, 2.71, 3.67; O7–H10 4.47, 2.07, 0.99


O=C(O)CCl → Cl.O=C1CO1 (loss of hydrogen chloride)

Reactant (Å):
C -0.699 -0.437 -0.024
Cl -0.029 -1.521 1.220
C 0.210 0.715 -0.425
O -0.164 1.491 -1.255
O 1.400 0.815 0.169
H -0.908 -1.028 -0.909
H -1.625 -0.020 0.357
H 1.498 0.090 0.801

Transition state (Å), 53 kcal/mol above it:
C -0.789 -0.166 -0.290
Cl 0.389 -1.480 1.424
C 0.324 0.747 -0.386
O -0.281 1.414 -1.260
O 1.404 0.772 0.205
H -0.886 -0.945 -1.028
H -1.642 0.116 0.305
H 1.163 -0.353 0.965

Product (Å), at 38 kcal/mol:
C -0.975 0.122 -0.625
Cl 0.891 -1.797 1.960
C 0.310 0.723 -0.375
O -0.384 1.374 -1.286
O 1.368 0.797 0.165
H -1.062 -0.713 -1.302
H -1.811 0.340 0.021
H 1.344 -0.741 1.376

Bond lengths, start to saddle to product (Å; atoms in order): C1–Cl2 1.78, 2.46, 3.72; O5–H8 0.97, 1.38, 1.96; C1–O4 2.35, 1.92, 1.53; Cl2–H8 2.26, 1.44, 1.29